Isomers by computed energy, kcal/mol (gas phase, electronic energies; best shapes found)

CO/C=C/CNC(C)=O  0.0
CO[C@@H]1C[C@@H]1NC(C)=O  11.1 ± 0.6
C=CC(OC)OC(C)=N  15.1 ± 0.6

---

Sc1ncccc1C(Br)CBr  0.0
S=C1N=CCC=C1C(Br)CBr  24.7 ± 0.8
S=C1N[C@@H]2C[C@@H]2/C1=C(\Br)CBr  28.5 ± 0.8
BrC[C@@H](Br)[C@@]12SC1=N[C@@H]1C[C@@H]12  79.1 ± 0.8
[S-]C1=C(C(Br)CBr)CCC#[N+]1  81.0 ± 2.2

---

C=C=CC=P  0.0
C#CC1CP1  2.1 ± 0.4
C#C/C=C\P  3.8 ± 0.4

---

C=C=CC1(C)CSCO1  0.0
C=C=C1OCSCC1C  3.3 ± 0.6
C=C(C#CC)CSCO  7.8 ± 0.6
C=C=C=C(C)CSCO  17.5 ± 0.6

---

OC1[C@H](O)NSN[C@H]1O  0.0
ON[C@@H]1SN[C@@H](O)[C@@H]1O  38.2 ± 0.6
O/N=C/[C@@H](O)[C@H](O)NS  40.5 ± 0.7

---

CC(=O)NCCN  0.0
CC1(O)NCCN1  11.6 ± 0.5
C/C(O)=N/CCN  12.1 ± 0.5
C/C(O)=N\CCN  13.7 ± 0.5
C=C(O)NCCN  27.1 ± 0.5

---

BC[C@@H]1OCCCO[C@]1(F)Cl  0.0
B[C@@]1(C)OCCCO[C@]1(F)Cl  5.3 ± 0.8
C=CCO[C@](F)(Cl)[C@@]1(C)[BH2-][OH+]1  8.6 ± 0.8

---

O/C=C1\C(F)=CCC1Cl  0.0
OCC1=C(Cl)CC=C1F  4.1 ± 0.6
OCC1=C(F)C=CC1Cl  6.5 ± 0.6
OCC1C(F)=CC=C1Cl  6.5 ± 0.6
OCC1=CC(Cl)C=C1F  7.2 ± 0.6
OCC1(Cl)C=CC=C1F  8.8 ± 0.6

---

N/C=C(\N)C=S  0.0
N=C(C=S)CN  12.5 ± 0.4
NCC(N)=C=S  22.7 ± 0.4
NC1(C=S)CN1  26.6 ± 0.4
NCC([S-])=C=[NH2+]  40.1 ± 0.4
NCC1=C(N)S1  43.8 ± 0.4

---

Cc1cc(=O)[nH]c(Cl)c1C  0.0
CC1=C(C)C(Cl)=NC(=O)C1  18.1 ± 0.7
C=C1CC(O)=NC(Cl)=C1C  23.1 ± 0.7
C=C(C)/C(C)=C(/Cl)N=C=O  32.1 ± 0.7
CC1=CC(=O)N2[C@@H](Cl)[C@]12C  35.1 ± 0.7
C=C=C(C)CC(=O)/N=C/Cl  58.2 ± 0.7